Calculated reactions (gas phase, electronic energies; relative to separate molecules; closed-shell steps only; machine-learned potential)

CCN(N)CC(N)OC
1. CCN(N)CC=N.CO; barrier 241 ± 3 kJ/mol
2. C/C=N\CC(N)OC.N; barrier 292 ± 9 kJ/mol
3. CCN(N)CC=O.CN; barrier 309 ± 3 kJ/mol
4. CCN(C)N.COC=N; barrier 424 ± 3 kJ/mol


CON=C=NO.NOC1CN1Cl
1. CO/N=C(/[N-]O)[NH2+]OC1CN1Cl; barrier 65 ± 4 kJ/mol


CC1=C2CC2SCB1N
1. C=C1C=[S+]C[B-](N)=C1C; barrier 90 ± 3 kJ/mol
2. C=CC1=C(C)[B-](=[NH2+])CS1; barrier 260 ± 9 kJ/mol
3. C=C1C=C(C)B(N)CS1; barrier 271 ± 3 kJ/mol
4. CC1=CC=CSC[B-]1=[NH2+]; barrier 297 ± 3 kJ/mol
5. CB(N)/C(C)=C1/CC1=S; barrier 343 ± 9 kJ/mol
6. CSC1C/C1=C(\C)B=N; barrier 345 ± 3 kJ/mol
7. CC(B(N)C=S)C1=CC1; barrier 353 ± 3 kJ/mol


C/C(Br)=C(\N)F.C=C(N)C(C)F
1. C[C@@H](F)[C@](C)(N)[C@@](C)(Br)C(=N)F; barrier 103 ± 4 kJ/mol
2. C[C@@H](F)[C@@H](N)C[C@](C)(Br)C(=N)F; barrier 148 ± 4 kJ/mol
3. C=C(Br)[C@@](N)(F)[C@](C)(N)[C@H](C)F; barrier 148 ± 4 kJ/mol
4. C[C@@H](F)C(=N)C[C@@](C)(Br)[C@@H](N)F; barrier 162 ± 4 kJ/mol


C/C=C1/SC1=C=COC
1. C=CC(=S)C=C=COC; barrier 213 ± 9 kJ/mol
2. CO[C@@H]1C#CC(=S)[C@@H]1C; barrier 262 ± 3 kJ/mol
3. CC=C=C(S)C#COC; barrier 273 ± 9 kJ/mol


C=NSC(=C)CCNC
1. C#N.CNCCC(C)=S; barrier 152 ± 3 kJ/mol
2. CNC/C=C1\CCNS1; barrier 270 ± 3 kJ/mol
3. C#CCCNC.CN=S; barrier 293 ± 3 kJ/mol
4. C=NC.C=NSC(=C)C; barrier 434 ± 3 kJ/mol